Easiest reactions found, calculated (gas phase, electronic energies; products apart; machine-learned potential)

BC1OC=C[Si]1(C)C

| product | barrier (kcal/mol) | reaction energy (kcal/mol) | kind |
|---|---|---|---|
| C[Si]1(C)C=C[O+]2[BH2-]C21 | 8 ± 1 | 5 ± 1 | ring closure (ring of 3) |
| [BH2-]=C1[O+]=CC[Si]1(C)C | 52 ± 1 | 27 ± 1 | hydrogen shift |
| B=C[Si](C)(C)/C=C\O | 72 ± 1 | 11 ± 1 |  |

C/C=C1/C(C)OCN1CCC

| product | barrier (kcal/mol) | reaction energy (kcal/mol) | kind |
|---|---|---|---|
| C=CC.CCC1=NCOC1C | 49 ± 1 | 8 ± 1 | loss of propene |

O=C[C@H]1C[C@H]1c1ccco1

| product | barrier (kcal/mol) | reaction energy (kcal/mol) | kind |
|---|---|---|---|
| O=C=CCCc1ccco1 | 49 ± 2 | -4 ± 1 |  |
| O=C/C=C\Cc1ccco1 | 55 ± 1 | -4 ± 1 |  |
| CC(C=C=O)c1ccco1 | 60 ± 1 | -5 ± 1 |  |
| O=C=CC/C=C1/CC=CO1 | 71 ± 1 | 12 ± 1 |  |
| O=C[C@@H]1C=C2C=C[C@@H](C1)O2 | 78 ± 2 | 35 ± 1 | [1,5] shift of a group |